Computed reactant, transition state and product (gas phase, electronic energies; machine-learned potential, ±0.7 kcal/mol)

C=C1CCCCC1C(=O)Br → Br.C=C1CCCCC1=C=O (loss of hydrogen bromide)

Start (Å)
C 0.932 -0.632 2.110
C 0.249 -0.053 1.123
C 0.346 1.424 0.843
C 0.784 1.683 -0.599
C -0.156 0.991 -1.579
C -0.244 -0.503 -1.296
C -0.688 -0.748 0.162
C -0.828 -2.238 0.342
O -0.017 -3.032 0.660
Br -2.644 -2.857 -0.169
H 0.894 -1.691 2.306
H 1.562 -0.026 2.749
H -0.635 1.884 1.001
H 1.039 1.882 1.548
H 1.798 1.301 -0.739
H 0.812 2.756 -0.793
H 0.177 1.149 -2.606
H -1.154 1.433 -1.497
H -0.951 -0.982 -1.974
H 0.731 -0.970 -1.442
H -1.683 -0.313 0.278

Saddle point (Å), 37 kcal/mol above the start
C 1.140 -0.547 2.146
C 0.416 -0.055 1.141
C 0.277 1.407 0.830
C 0.627 1.697 -0.632
C -0.220 0.854 -1.578
C -0.035 -0.637 -1.323
C -0.369 -0.892 0.166
C -0.407 -2.260 0.484
O -0.460 -3.342 0.782
Br -3.354 -1.458 -0.316
H 1.227 -1.609 2.341
H 1.664 0.116 2.818
H -0.760 1.702 1.011
H 0.911 1.979 1.507
H 1.687 1.485 -0.797
H 0.474 2.757 -0.837
H 0.042 1.065 -2.615
H -1.277 1.094 -1.453
H -0.725 -1.220 -1.931
H 0.993 -0.942 -1.529
H -1.531 -0.738 0.213

Product (Å), 24 kcal/mol from the start
C 1.125 -0.516 2.233
C 0.525 -0.136 1.099
C 0.235 1.306 0.771
C 0.597 1.640 -0.676
C -0.142 0.724 -1.646
C 0.232 -0.736 -1.407
C 0.073 -1.090 0.062
C -0.345 -2.290 0.425
O -0.759 -3.329 0.742
Br -3.539 -0.291 0.346
H 1.348 -1.555 2.436
H 1.397 0.213 2.982
H -0.834 1.490 0.911
H 0.772 1.949 1.467
H 1.675 1.528 -0.819
H 0.352 2.682 -0.883
H 0.097 0.988 -2.677
H -1.219 0.855 -1.518
H -0.375 -1.396 -2.026
H 1.276 -0.886 -1.695
H -2.168 -0.696 0.301

Changing bonds at start, saddle and product (Å; atoms numbered as listed): C7-H21 1.09, 1.17, 2.29; C8-Br10 1.99, 3.16, 3.77; Br10-H21 2.76, 2.03, 1.43


C[C@H](O)N1C[C@@]1(C)Cl → CC1(Cl)CN1.CC=O (loss of acetaldehyde)

Start (Å)
C 1.135 -0.696 1.710
C -0.188 -0.934 1.018
O -0.529 -2.298 0.971
N -0.115 -0.444 -0.352
C -1.390 -0.083 -0.984
C -0.374 0.941 -0.660
C 0.506 1.588 -1.684
Cl -0.781 2.063 0.658
H 1.934 -1.181 1.150
H 1.348 0.369 1.775
H 1.098 -1.114 2.714
H -1.003 -0.459 1.569
H 0.122 -2.729 0.411
H -2.271 -0.111 -0.355
H -1.520 -0.413 -2.005
H 0.696 0.876 -2.484
H 1.455 1.875 -1.235
H 0.026 2.475 -2.093

Saddle point (Å), 47 kcal/mol above the start
C 0.666 -0.459 2.169
C -0.301 -1.137 1.227
O 0.073 -2.333 0.758
N -0.267 -0.446 -0.215
C -1.407 0.122 -0.943
C -0.149 0.888 -0.805
C 0.824 1.047 -1.932
Cl -0.165 2.239 0.309
H 1.645 -0.381 1.700
H 0.325 0.525 2.488
H 0.762 -1.104 3.040
H -1.344 -1.047 1.569
H 0.176 -1.517 -0.390
H -2.244 0.417 -0.327
H -1.638 -0.344 -1.891
H 0.784 0.170 -2.576
H 1.834 1.155 -1.541
H 0.575 1.931 -2.515

Product (Å), 9 kcal/mol from the start
C 1.055 -0.422 2.506
C 0.440 -1.477 1.646
O 0.951 -1.924 0.644
N -1.287 -0.108 -0.349
C -1.816 0.735 -1.443
C -0.427 0.869 -0.975
C 0.739 0.434 -1.810
Cl -0.037 2.253 0.061
H 2.075 -0.220 2.197
H 0.455 0.485 2.410
H 1.022 -0.728 3.551
H -0.551 -1.836 1.967
H -1.028 -1.033 -0.680
H -2.553 1.457 -1.125
H -1.970 0.285 -2.414
H 0.430 -0.384 -2.461
H 1.550 0.083 -1.176
H 1.096 1.257 -2.425

Changing bonds at start, saddle and product (Å; atoms numbered as listed): C2-N4 1.46, 1.60, 2.97; O3-H13 0.96, 1.41, 2.54; N4-H13 2.42, 1.17, 1.01


CC(=O)C(C)(N)C/N=C/Br → Br.CC(=O)C1(C)CN=CN1 (loss of hydrogen bromide)

Start (Å)
C -0.113 2.325 0.101
C 0.815 1.163 -0.117
O 2.012 1.271 0.028
C 0.207 -0.186 -0.537
C -0.281 -0.080 -1.983
N 1.205 -1.233 -0.389
C -0.995 -0.514 0.367
N -0.598 -0.398 1.761
C -0.262 -1.461 2.330
Br 0.367 -1.444 4.114
H -0.838 2.422 -0.705
H -0.659 2.159 1.029
H 0.473 3.236 0.186
H -1.089 0.642 -2.091
H -0.657 -1.052 -2.307
H 0.539 0.210 -2.639
H 1.329 -1.737 -1.255
H 2.094 -0.805 -0.155
H -1.336 -1.522 0.110
H -1.809 0.188 0.192
H -0.281 -2.461 1.906

Saddle point (Å), 30 kcal/mol above the start
C -0.204 2.377 0.203
C 0.679 1.177 0.050
O 1.871 1.212 0.263
C 0.051 -0.140 -0.433
C 0.016 -0.156 -1.955
N 0.885 -1.207 0.126
C -1.325 -0.406 0.217
N -1.035 -0.783 1.567
C 0.003 -1.539 1.627
Br 1.434 -1.106 3.133
H -0.885 2.485 -0.641
H -0.807 2.241 1.102
H 0.412 3.264 0.309
H -0.674 0.605 -2.319
H -0.340 -1.121 -2.312
H 0.999 0.042 -2.378
H 0.957 -2.022 -0.473
H 1.811 -0.851 0.374
H -1.825 -1.200 -0.361
H -1.965 0.473 0.171
H 0.066 -2.624 1.681

Product (Å), -6 kcal/mol from the start
C -0.102 2.440 -0.412
C 0.685 1.178 -0.173
O 1.862 1.202 0.112
C -0.057 -0.144 -0.305
C -0.253 -0.470 -1.786
N 0.668 -1.217 0.378
C -1.402 -0.191 0.465
N -1.485 -1.540 1.037
C -0.310 -2.028 0.942
Br 2.628 -0.514 3.236
H -0.891 2.301 -1.147
H -0.575 2.728 0.529
H 0.570 3.235 -0.717
H -0.820 0.310 -2.293
H -0.803 -1.406 -1.875
H 0.711 -0.575 -2.286
H 1.415 -1.665 -0.129
H 1.997 -0.461 1.955
H -2.253 0.007 -0.184
H -1.423 0.531 1.285
H -0.040 -3.005 1.318

Changing bonds at start, saddle and product (Å; atoms numbered as listed): N6-H18 1.01, 1.02, 2.20; C9-Br10 1.89, 2.12, 4.02; N6-C9 3.10, 1.77, 1.39; Br10-H18 4.65, 2.80, 1.43